Computed reactions, easiest found (electronic energies, gas phase; products apart; closed-shell steps only; machine-learned potential)

From CCN/C(Br)=C(\O)Cl
1. CC[NH2+]/C(Br)=C(\[O-])Cl; ΔE +52 ± 2 kJ/mol   Ea = 67 ± 2 kJ/mol
2. C=C.N=C(Br)C(O)Cl; ΔE +81 ± 2 kJ/mol   Ea = 228 ± 2 kJ/mol
3. CCNC(Br)=C=O.Cl; ΔE +88 ± 2 kJ/mol   Ea = 242 ± 2 kJ/mol


From C#C/C=C\[C@@H](S)[C@@H](N)O
1. C=C=C[C@@H]1S[C@H]1[C@@H](N)O; ΔE -10 ± 3 kJ/mol   Ea = 164 ± 3 kJ/mol
2. C#C/C=C\C(S)C=N.O; ΔE +66 ± 3 kJ/mol   Ea = 235 ± 3 kJ/mol
3. N[C@@H](O)[C@H]1CC=C=CS1; ΔE +21 ± 3 kJ/mol   Ea = 270 ± 3 kJ/mol
4. C#CC[C@H]1O[C@H](N)[C@@H]1S; ΔE +37 ± 3 kJ/mol   Ea = 306 ± 3 kJ/mol


From C=NS/N=C/C(C)(F)CO
1. C=NS/N=C/C(C)=C\O.F; ΔE +14 ± 3 kJ/mol   Ea = 265 ± 3 kJ/mol
2. C=NSN[C@@H]1OC[C@]1(C)F; ΔE +44 ± 3 kJ/mol   Ea = 269 ± 3 kJ/mol
3. C=NSN=C=C(C)CO.F; ΔE +98 ± 3 kJ/mol   Ea = 297 ± 3 kJ/mol


From C=C=C(N)OC(C)CN
1. C/C=C/N.C=CC(N)=O; ΔE -110 ± 3 kJ/mol   Ea = 158 ± 3 kJ/mol
2. C=CC(N)=O.C=CCN; ΔE -85 ± 3 kJ/mol   Ea = 167 ± 3 kJ/mol
3. CC#CN.CC(=O)CN; ΔE +20 ± 3 kJ/mol   Ea = 209 ± 3 kJ/mol
4. C=C=C=N.CC(O)CN; ΔE +91 ± 3 kJ/mol   Ea = 251 ± 3 kJ/mol


From NN=C=C1SC2=CCOC1C2
1. C=CC(=C)SC(=C=NN)C=O; ΔE -73 ± 3 kJ/mol   Ea = 129 ± 3 kJ/mol
2. N/N=C/[C@@]12S[C@@]13C=CO[C@@H]2C3; ΔE +8 ± 3 kJ/mol   Ea = 180 ± 3 kJ/mol
3. N/N=C/[C-]1C2CC3=C(CO2)[S+]31; ΔE +148 ± 3 kJ/mol   Ea = 338 ± 9 kJ/mol


From C/C=N\C(F)=C=C=NC
1. C=C/N=C(/F)C=C=NC; ΔE -86 ± 3 kJ/mol   Ea = 101 ± 3 kJ/mol
2. CN=C=C1C(F)=NC1C; ΔE -47 ± 3 kJ/mol   Ea = 124 ± 3 kJ/mol
3. C=CN=C=C=C=NC.F; ΔE +37 ± 3 kJ/mol   Ea = 199 ± 3 kJ/mol
4. C=N[C]/C=C(F)/N=C\C; ΔE +32 ± 3 kJ/mol   Ea = 251 ± 3 kJ/mol


From CN(Br)C(=O)C#CF
1. CN(Br)C(F)=C=C=O; ΔE -73 ± 2 kJ/mol   Ea = 179 ± 2 kJ/mol
2. C=NBr.O=C=C=CF; ΔE +31 ± 2 kJ/mol   Ea = 190 ± 2 kJ/mol
3. CO/C(C#CF)=N/Br; ΔE +44 ± 2 kJ/mol   Ea = 268 ± 2 kJ/mol


From C=C1C/C1=C/C
1. C=CC1=C(C)C1; ΔE -1 ± 1 kJ/mol   Ea = 192 ± 1 kJ/mol
2. C[C@H]1[C@]23C[C@]12C3; ΔE +42 ± 1 kJ/mol   Ea = 224 ± 1 kJ/mol